Calculated reactions, lowest barriers found (gas phase, electronic energies; products apart; closed-shell steps only)

From C=CC/N=C/OC(F)(F)F

| product | barrier (kcal/mol) | reaction energy (kcal/mol) | kind |
|---|---|---|---|
| C=CC.N#COC(F)(F)F | 58.9 ± 0.7 | 21.1 ± 0.7 | loss of propene |
| C=CCN(C=O)C(F)(F)F | 64.5 ± 0.7 | -14.7 ± 0.7 | [1,3] shift of a group |
| FC(F)(F)O/C=N/C1CC1 | 68.8 ± 0.7 | 4.2 ± 0.7 |  |
| C#C.C=NCOC(F)(F)F | 75.2 ± 0.7 | 43.0 ± 0.7 | loss of acetylene |
| FC(F)(F)O[C@@H]1C[C@H]2CN21 | 83.2 ± 0.8 | 19.9 ± 0.7 |  |
| CC1CN=C1OC(F)(F)F | 92.6 ± 0.7 | -0.7 ± 0.7 |  |

From C=NCC(C)C

| product | barrier (kcal/mol) | reaction energy (kcal/mol) | kind |
|---|---|---|---|
| C=CC.C=NC | 58.7 ± 0.4 | 26.1 ± 0.4 | loss of propene |
| C=C(C)CNC | 66.8 ± 0.4 | 5.1 ± 0.4 |  |
| C=[NH+][CH-]C(C)C | 72.6 ± 0.4 | 29.8 ± 0.4 | [1,2] hydrogen shift |
| CN1CC1(C)C | 76.2 ± 2.0 | 13.5 ± 0.4 |  |
| C#N.CC(C)C | 79.0 ± 2.0 | 0.8 ± 0.4 | loss of hydrogen cyanide |
| CC1CCNC1 | 95.3 ± 0.4 | -9.7 ± 0.4 |  |
| C=NC(C)(C)C | 107.9 ± 0.4 | -2.1 ± 0.4 |  |

From CC(=O)NC/N=C\c1ccncc1

| product | barrier (kcal/mol) | reaction energy (kcal/mol) | kind |
|---|---|---|---|
| C=NC(OC(C)=N)c1ccncc1 | 42.5 ± 0.9 | 16.4 ± 0.9 | [3,3] sigmatropic shift |
| CC(=O)N/C=N/C=C1/C=CN=CC1 | 43.4 ± 0.9 | 17.6 ± 0.9 | [1,5] hydrogen shift |

From C=NCC#N

| product | barrier (kcal/mol) | reaction energy (kcal/mol) | kind |
|---|---|---|---|
| C#N.C=C=N | 57.5 ± 0.3 | 24.8 ± 0.3 | loss of hydrogen cyanide |
| C=[NH+][CH-]C#N | 66.0 ± 0.3 | 21.1 ± 0.4 | [1,2] hydrogen shift |
| [C]1CN=CN1 | 72.2 ± 0.4 | 25.2 ± 0.3 |  |
| C1=NCN=C1 | 76.0 ± 0.3 | -7.5 ± 0.4 |  |
| [CH]NCC#N | 86.2 ± 0.3 | 38.2 ± 0.3 | [1,2] hydrogen shift |
| C=NC=C=N | 95.3 ± 0.4 | 24.5 ± 0.4 | [1,3] hydrogen shift |

From C=CC/C=N/CC(F)F

| product | barrier (kcal/mol) | reaction energy (kcal/mol) | kind |
|---|---|---|---|
| FC(F)CN1C[C@@H]2C[C@@H]21 | 62.3 ± 2.1 | 24.1 ± 0.6 |  |
| C=C/C=C/NCC(F)F | 64.1 ± 0.6 | -1.6 ± 0.6 | [1,3] hydrogen shift |
| FC(F)C/N=C/C1CC1 | 66.0 ± 2.1 | 3.5 ± 0.6 |  |
| C=CC/C=N/C=C/F.F | 69.2 ± 0.6 | 19.5 ± 0.6 | loss of hydrogen fluoride |
| C#C.C=CNCC(F)F | 70.4 ± 0.6 | 41.7 ± 0.6 | loss of acetylene |
| C=N[C@@H]1C[C@@H]1CC(F)F | 96.3 ± 0.7 | 5.8 ± 0.6 |  |

From COC(=O)C/N=C/C=O

| product | barrier (kcal/mol) | reaction energy (kcal/mol) | kind |
|---|---|---|---|
| [C-]#[O+].[CH]NCC(=O)OC | 61.6 ± 0.7 | 36.3 ± 0.6 | loss of carbon monoxide |
| CO/C(O)=C/N=C/C=O | 71.4 ± 0.7 | 12.6 ± 0.6 | [1,3] hydrogen shift |
| COC(=O)CN=C=CO | 72.9 ± 0.6 | 20.6 ± 0.6 | [1,3] hydrogen shift |
| CO[C@@H]1C=N[C@H](C=O)O1 | 74.1 ± 0.6 | 13.0 ± 0.6 |  |
| CO/C([O-])=C/[N+]1=CC1O | 82.1 ± 0.6 | 48.1 ± 0.6 |  |
| C=O.O=C/C=N/C[C]O | 106.1 ± 0.6 | 83.7 ± 0.6 | loss of formaldehyde |